Isomers by computed energy, kcal/mol (electronic energies, gas phase; best shapes found; ±0.3 kcal/mol)

isomer,energy
C1OC[C@@H]2C[C@H]1CO2,0.0
COC/C(C)=C/C=O,14.2
COCC1C=COC1,16.7
COCC/C=C\C=O,16.8
COC[C@@H]1C[C@@H]1C=O,21.2
COC[C-]1C=C[OH+]C1,92.1